Easiest reactions found, calculated (gas phase, electronic energies; relative to the pair in contact; products in contact; machine-learned potential)

C/N=C/N(C)C.C=[N+]([O-])[O-]
1. C/N=C/[N-]C.C=[N+]([O-])OC; barrier 48.4 ± 0.7 kcal/mol, energy change 34.9 ± 0.7 kcal/mol
2. C/N=C/N(C)CN=O.C[O-]; barrier 78.2 ± 2.1 kcal/mol, energy change 18.2 ± 0.7 kcal/mol
3. CN(C)/C=N\C[N+](C)([O-])[O-]; barrier 84.3 ± 2.1 kcal/mol, energy change 25.5 ± 0.7 kcal/mol
4. C=N[O-].CN([O-])C=[N+](C)C; barrier 86.0 ± 0.7 kcal/mol, energy change 27.9 ± 0.7 kcal/mol